Isomers, calculated energies in eV (gas phase, electronic energies; best shapes found)

COC1CCOC1=O  0.00
COC1=C(O)OCC1  1.17 ± 0.01
COC(=C=O)CCO  1.72 ± 0.01

---

C/N=C1\S[C@]2(N)CO[C@H]1C2=O  0.00
C=NC1=COCC(N)(C=O)S1  0.45 ± 0.03
N[C@]1(C=O)CO[C@@H]2CN=C2S1  0.95 ± 0.03
C=NC(=S)CO/C=C(/N)C=O  1.06 ± 0.03
C=NC(=S)COCC(=N)C=O  1.08 ± 0.03
C=N/C(S)=C/OCC(=N)C=O  1.16 ± 0.03
N[C@]12CO[C@H]3C(=NCO[C@H]31)S2  1.86 ± 0.03

---

C1CCNCC1  0.00
CC1CCNC1  0.19 ± 0.02
C=NCCCC  0.68 ± 0.02
C/C=C/CNC  0.88 ± 0.02

---

CC1=CC(N=O)CO1  0.00
C=C1CC(N=O)CO1  0.19 ± 0.02
C=C=C/C(CO)=N/O  0.58 ± 0.02
C#CCO/N=C/CO  1.19 ± 0.02
C=C=CC(CO)N=O  1.31 ± 0.02